Computed reactions and their energies (gas phase, no zero-point energy; products apart; closed-shell steps only; machine-learned potential, ±0.5 kcal/mol)

reaction, reaction energy (kcal/mol)
COc1ccc(C/C=C/SC)cc1>>COC1=CC/C(=C\C=C\SC)C=C1  22.4
[N-]=[N+]=N/C=C/CS>>SCC1C=NN=N1  -6.1
[N-]=[N+]=N/C=C/CS>>N#N.SCC1C=N1  -26.0